Computed reactions and their energies (gas phase, no zero-point energy; reactants and products apart; ±0.7 kcal/mol)

reaction, reaction energy (kcal/mol)
C=C=C.C=P(C)(C)C -> C=C1CP(C)(C)(C)C1 | -21.7
C=C=C.C=P(C)(C)C -> C=C1CCP1(C)(C)C | -20.7
C=C=C.C=P(C)(C)C -> C=CCC=P(C)(C)C | -31.1
C=C=CC1CC1.C=P(C)(C)C -> C=C1C(C2CC2)CP1(C)(C)C | -19.9
C=C=CO.C=[N+](C)[O-] -> CN1CC/C(=C/O)O1 | -48.1
C=C=CO.C=[N+](C)[O-] -> CN1C/C(=C/O)CO1 | -43.6
C=C=CO.C=[N+](C)[O-] -> C=C1ON(C)CC1O | -48.1
C=C=CCOC.C=[N+](C)[O-] -> C=C1CN(C)OC1COC | -42.5
C=C=CCOC.C=[N+](C)[O-] -> COC/C=C1\CCN(C)O1 | -46.5
C=C=CCOC.C=[N+](C)[O-] -> COC/C=C1/CCN(C)O1 | -46.7
C=C=CCOC.C=[N+](C)[O-] -> C=C=CC(CN(C)O)OC | -20.8
C=C=CCOC.C=[N+](C)[O-] -> C=C=CC[O+](C)[O-].C=NC | 64.3
C=C=CC#CC.C=[N+](C)[O-] -> C=C=CC1=C(C)ON(C)C1 | -50.0
C=C=CC#CC.C=[N+](C)[O-] -> C=C=CC1=C(C)CN(C)O1 | -46.5
C=C=CCC(C)=O.C=[N+](C)[O-] -> C=C=CCC1(C)OCN(C)O1 | -18.0
C=C=CCC(C)=O.C=[N+](C)[O-] -> C=C1ON(C)CC1CC(C)=O | -48.4
C=C=CCC(C)=O.C=[N+](C)[O-] -> C=C1CN(C)OC1CC(C)=O | -44.2
C=C=C.C=[N+](C)[O-] -> C=C1CCN(C)O1 | -47.0
C=C=CF.C=[N+](C)[O-] -> CN1CC/C(=C\F)O1 | -47.2
C=C=CF.C=[N+](C)[O-] -> CN1CC/C(=C/F)O1 | -47.1
C=C=CCO.C=[N+](C)[O-] -> CN1C/C(=C/CO)CO1 | -40.9
C=C=CCO.C=[N+](C)[O-] -> C#CC(CO)[N+](C)(C)[O-] | -3.3
C=C=COc1ccccc1.C=[N+](C)[O-] -> CN1CC/C(=C\Oc2ccccc2)O1 | -48.2
C=C=COc1ccccc1.C=[N+](C)[O-] -> C=C1ON(C)CC1Oc1ccccc1 | -48.7
C=C=CCC(=O)O.C=[N+](C)[O-] -> C=C1CN(C)OC1CC(=O)O | -43.6
C=C=CCC=C.C=[N+](C)[O-] -> C=CC/C=C1/CCN(C)O1 | -46.5
C=C=CCC=C.C=[N+](C)[O-] -> C=CC/C=C1\CCN(C)O1 | -46.7
C=C=CCC=C.C=[N+](C)[O-] -> C=C=CCC1CO1.C=NC | -19.1